Calculated barriers (gas phase, no zero-point energy; relative to separate molecules; closed-shell steps only; machine-learned potential, ±0.03 eV)

From C[C@H]1O[C@@](C)(CCl)CP1
  C/C=P/CC(C)(O)CCl   barrier 2.55 eV
  C/C=P\CC(C)(O)CCl   barrier 2.74 eV
  C=CPCC(C)(O)CCl   barrier 2.89 eV
  C=C(CCl)CPC(C)O   barrier 2.91 eV
  C[C@H]1O[C@@](C)(Cl)CCP1   barrier 3.10 eV
  C/C(=C\PC(C)O)CCl   barrier 3.43 eV

From C=C(C)N(C=O)CC
  C=C.CC(C)=NC=O   barrier 2.85 eV
  C=C=C.CC/N=C/O   barrier 3.10 eV
  C=C.C=C(C)/N=C\O   barrier 3.26 eV
  C=C(C)NCC.[C-]#[O+]   barrier 3.58 eV
  C=C.C=C(C)NC=O   barrier 3.97 eV

From CCN(N)/N=C(\C)SC
  C=C(/N=N/CC)SC.N   barrier 2.14 eV
  C=C.CSC(C)/N=N/N   barrier 2.47 eV
  CCN=N.CSC(C)=N   barrier 2.61 eV

From CCP/C=C\N.N#C[C@H]1O[C@@H]1F
  CCP[C@H]1[C@H](C#N)[C@@H](F)O[C@H]1N   barrier 1.79 eV
  CCP[C@H](CN)N=C=C1O[C@@H]1F   barrier 2.50 eV